Substitution at carbon: 10 computed examples (electronic energies, gas phase; relative to the pair in contact; products in contact; closed-shell steps only; machine-learned potential)

(barrier, reaction energy; kcal/mol)
- CC(=O)NCCl.[Br-] → CC(=N)[O-].ClCBr: 70.2 ± 0.5, 57.1 ± 0.6
- C=C[O-].ClCCCl → C=COCCCl.[Cl-]: 14.2 ± 0.5, -22.6 ± 0.5
- C[S-].N#Cc1ccc(CCl)cc1 → CSCc1ccc(C#N)cc1.[Cl-]: 3.2 ± 0.8, -31.0 ± 0.8
- C=CCCCl.C[O-] → C=CCCOC.[Cl-]: 5.2 ± 0.5, -44.0 ± 0.5
- ClCBr.[C-]#N → N#CCCl.[Br-]: 11.9 ± 0.5, -42.7 ± 0.5
- C[S-].OCCCCl → CSCCCO.[Cl-]: 12.5 ± 0.5, -21.9 ± 0.5
- C=C[O-].FCCl → C=COCCl.[F-]: 28.3 ± 0.4, -2.5 ± 0.4
- CC(=O)CCCl.C[O-] → COCCC(C)=O.[Cl-]: 39.6 ± 0.6, -40.8 ± 0.6
- CCCCl.[C-]#N → CCCC#N.[Cl-]: 13.7 ± 0.4, -37.7 ± 0.4
- C=[O+]C.O=C(O)CCCl → C=O.COC(=[OH+])CCCl: 54.4 ± 0.7, -5.7 ± 0.7